Ring closure (ring of 6), calculated (gas phase, no zero-point energy; closed-shell steps only; machine-learned potential)

(reaction energy, barrier; kJ/mol)
C=C=C(ON=C)/C(C)=N/C=C | C=NOC1=C(C)N=CCC1=C | -158 ± 3 | 210 ± 9
C=C/N=C(\N=C)C(=C)F | C=C(F)C1=NCCC=N1 | -99 ± 3 | 73 ± 3
C=C/C=N\C=C\C | CC1C=NC=CC1 | -76 ± 2 | 126 ± 2
C=C(C(C)=C=N)C(Br)NN | C=C1C(C)=C([NH-])[NH2+]NC1Br | 66 ± 3 | 110 ± 3